Lowest calculated barriers found (electronic energies, gas phase; products apart, ions in contact; closed-shell steps only)

product, barrier, reaction energy (kcal/mol)

# CC(C)C(C)Br
Br.CC=C(C)C	51.5 ± 0.4	20.5 ± 0.5
CC(C)CCBr	69.1 ± 0.4	2.1 ± 0.4

* * *

# COCC(Br)CO
Br.CO/C=C/CO	55.4 ± 0.5	18.9 ± 0.5
Br.COC/C=C/O	56.8 ± 0.6	19.7 ± 0.5
Br.CO/C=C\CO	60.0 ± 0.5	21.4 ± 0.5
COCC(O)CBr	60.3 ± 0.6	-0.9 ± 0.5
C=C(Br)COC.O	73.7 ± 0.5	15.1 ± 0.5
C=C(Br)CO.CO	74.3 ± 0.5	19.4 ± 0.5
C.O=CC(Br)CO	89.9 ± 2.1	0.4 ± 0.5
C=O.CC(Br)CO	93.5 ± 2.1	8.2 ± 0.5
C=O.COCCBr	99.2 ± 0.5	22.2 ± 0.5
Br.C=COC.C=O	107.8 ± 0.5	38.3 ± 0.5

* * *

# CC(Br)C(N)=O
CC(Br)C(=N)O	47.0 ± 0.4	12.4 ± 0.4
C=CC(=[NH2+])O.[Br-]	53.5 ± 0.4	25.7 ± 0.5
Br.C=CC(N)=O	54.7 ± 0.4	21.5 ± 0.4
C/C(Br)=C(/N)O	65.9 ± 0.4	23.2 ± 0.4
NC(=O)CCBr	69.6 ± 0.4	0.6 ± 0.4
CCBr.N=C=O	86.5 ± 0.4	16.0 ± 0.4